Easiest reactions found, calculated (gas phase, no zero-point energy; reactants and products apart; closed-shell steps only; from a machine-learned potential, ±3 kJ/mol)

reaction, barrier, reaction energy (kJ/mol)
CN(C)/C=C/C#N.NN>>CN(C)C(CC#N)NN,185,-57
CN(C)/C=C/C#N.NN>>CN(C)C(C=C=N)NN,222,49
CN(C)/C=C/C#N.NN>>CNC.N#C/C=C/NN,226,6
CN(C)/C=C/C#N.NN>>CN(C)/C=C/C(=N)NN,235,-61
CN(C)/C=C/C#N.NN>>CN(C)CC(C#N)NN,283,-41